Calculated reactions, lowest barriers found (gas phase, no zero-point energy; reactants and products apart; closed-shell steps only; from a machine-learned potential)

reactant: CC(=O)CC(NC(C)=O)c1ccccc1
product: C.CC(=O)N1C(=O)CC1c1ccccc1
barrier: 4.26 ± 0.05 eV
reaction energy: 0.58 ± 0.05 eV

reactant: C=P.N#C/C=C/Cl
product: ClC1C=C=NCP1
barrier: 0.92 ± 0.02 eV
reaction energy: 0.24 ± 0.02 eV

reactant: C=P.N#C/C=C/Cl
product: ClC1C=C=NPC1
barrier: 0.99 ± 0.02 eV
reaction energy: -0.22 ± 0.02 eV

reactant: C=P.N#C/C=C/Cl
product: CPN=C=C=CCl
barrier: 1.38 ± 0.02 eV
reaction energy: 0.09 ± 0.02 eV

reactant: C=P.N#C/C=C/Cl
product: C=PC(C#N)CCl
barrier: 1.38 ± 0.02 eV
reaction energy: -1.18 ± 0.02 eV

reactant: C=P.N#C/C=C/Cl
product: PCN=C=C=CCl
barrier: 1.82 ± 0.02 eV
reaction energy: 0.80 ± 0.02 eV